Loss of ethylene: 6 computed examples (gas phase, electronic energies; products apart; closed-shell steps only; ±0.6 kcal/mol)

(barrier, reaction energy; kcal/mol)
- CC[C@H]1C[C@H](C)C(C)=N1 → C=C.C[C@H]1CC=N[C@H]1C: 64, 32
- CCSC(=O)CC(C)C → C=C.CC(C)CC(O)=S: 57, 31
- CCN(C)C#COCO → C=C.CN=C=COCO: 47, 8
- CCC(=C=S)CCCl → C=C.SC#CCCCl: 57, 40
- C=CC(=S)NCC → C=C.CCN=C=S: 78, 19
- C=C(CN)C(=C)NCC → C=C.C=C(N)C(=C)CN: 80, 20